Reactions found by calculation (gas phase, electronic energies; reactants and products apart; closed-shell steps only; machine-learned potential)

CC1=CNC[CH2:1]C1=[NH:2]>>CC1=CNC[CH:1]=C1[NH2:2]
broken C1–H3; formed N2–H3
Ea = 65.0 ± 0.6 kcal/mol; ΔE 7.9 ± 0.6 kcal/mol

CC1=C[NH:1]C[CH2:2]C1=N>>CC1=C[NH2+:1]C[CH:2]=C1[NH-]
broken C2–H3; formed N1–H3
Ea = 70.2 ± 0.6 kcal/mol; ΔE 59.0 ± 0.6 kcal/mol

CC1=C[NH:1]CCC1=[NH:2]>>CC1=C([NH2:2])CC[N:1]=C1
broken N1–H3; formed N2–H3
Ea = 74.6 ± 0.6 kcal/mol; ΔE 1.7 ± 0.6 kcal/mol

CC1=C[NH:1][CH2:2][CH2:3][C:4]1=N>>CC(C=[NH:1])=[C:4]=N.[CH2:2]=[CH2:3]
broken N1–C2, C3–C4
Ea = 78.1 ± 0.6 kcal/mol; ΔE 51.7 ± 0.6 kcal/mol

C[C:1]1=CNCC[C:2]1=[NH:3]>>C/[CH:1]=C\NCC[C:2]#[N:3]
broken C1–C2, N3–H4; formed C1–H4
Ea = 81.8 ± 0.6 kcal/mol; ΔE 10.7 ± 0.6 kcal/mol

CC1=C[NH:1][CH2:2][CH2:3]C1=N>>C/C(=C/[N:1]=[CH2:2])C(=N)[CH3:3]
broken N1–H4, C2–C3; formed C3–H4
Ea = 85.2 ± 2.1 kcal/mol; ΔE 22.1 ± 0.6 kcal/mol

C[CH:1]([OH:2])[S:3]C=[C:4]=C=S>>C[CH:1]=[O:2].S=C=[CH:4]C=[S:3]
broken C1–S3, O2–H5; formed C4–H5
Ea = 22.1 ± 0.6 kcal/mol; ΔE 3.9 ± 0.6 kcal/mol

O[CH:2]([CH3:1])[S:3]C=[C:4]=C=S>>O[CH:2]=[CH2:1].S=C=[CH:4]C=[S:3]
broken C1–H5, C2–S3; formed C4–H5
Ea = 43.5 ± 0.6 kcal/mol; ΔE 13.2 ± 0.6 kcal/mol

C[CH:1]([OH:2])[S:3]C=C=C=S>>C[CH:1]=[O:2].S=C=C=C[SH:3]
broken C1–S3, O2–H4; formed S3–H4
Ea = 48.8 ± 0.6 kcal/mol; ΔE 16.1 ± 0.6 kcal/mol

CC(S[CH:2]=[C:3]=C=S)[OH:1]>>C[C@H]1S[C@H:2]([CH:3]=C=S)[O:1]1
broken O1–H4; formed O1–C2, C3–H4
Ea = 61.9 ± 0.6 kcal/mol; ΔE 2.4 ± 0.6 kcal/mol

C=C/C(N=[O:1])=C(\F)[CH3:2]>>C=C/C(=N/[OH:1])C(F)=[CH2:2]
broken C2–H3; formed O1–H3
Ea = 20.6 ± 0.6 kcal/mol; ΔE -12.4 ± 0.6 kcal/mol

C=C/C(N=[O:1])=[C:2](/C)F>>C=CC1=N[O:1][C:2]1(C)F
formed O1–C2
Ea = 24.8 ± 0.6 kcal/mol; ΔE -9.7 ± 0.6 kcal/mol

C/C(F)=[C:2](/C=[CH2:1])[N:3]=O>>CC(F)=[C:2]=C[CH2:1][N:3]=O
broken C2–N3; formed C1–N3
Ea = 42.9 ± 2.1 kcal/mol; ΔE 17.4 ± 0.6 kcal/mol

C/[C:2](F)=C(/C=[CH2:1])N=O>>C[C:2]1(F)C(N=O)=C[CH2:1]1
formed C1–C2
Ea = 47.2 ± 0.6 kcal/mol; ΔE 6.2 ± 2.1 kcal/mol

O=N/C(C=[CH2:1])=C(/F)[CH3:2]>>O=N/C(=C/[CH3:1])C(F)=[CH2:2]
broken C2–H3; formed C1–H3
Ea = 62.3 ± 0.6 kcal/mol; ΔE -0.6 ± 0.6 kcal/mol

O=N/C(C=[CH2:1])=C(/F)[CH3:2]>>O=N/C(=C\[CH3:1])C(F)=[CH2:2]
broken C2–H3; formed C1–H3
Ea = 82.6 ± 2.1 kcal/mol; ΔE -1.0 ± 0.6 kcal/mol

C/C=C/C1[CH:3]=[CH:4]1.O=C=[CH:2]C(S)=[CH2:1]>>C/C=C/[C@H]1[CH2:3][C@@H:4]1[CH2:1]C(S)=[C:2]=C=O
broken C2–H5; formed C1–C4, H5–C3
Ea = 21.9 ± 0.9 kcal/mol; ΔE -41.0 ± 0.8 kcal/mol